Isomers, calculated energies in kcal/mol (gas phase, electronic energies; best shapes found; ±0.6 kcal/mol)

C[C@@H]1CO[C@@H](N)[C@H]1Cl  0.0
C[C@H](C=O)[C@H](Cl)CN  3.7
C[C@H](CO)[C@H](Cl)C=N  10.0
C[C@@H]1CONC[C@H]1Cl  32.5
C=C(C)C(Cl)CNO  45.9
CC1C[NH+]([O-])CC1Cl  49.4

CN1CC(C=C=O)C1  0.0
C#COC1CN(C)C1  39.2
C=[C-][O+]=C1CN(C)C1  79.4